Lowest calculated barriers found (electronic energies, gas phase; products apart; closed-shell steps only; ±0.6 kcal/mol)

From CC(C#N)(CS)ON
* CC(=C=N)CS.N=O, activation energy 57.2 kcal/mol   ΔE 51.3 kcal/mol
* C=S.CC(=C=N)ON, activation energy 61.4 kcal/mol   ΔE 59.9 kcal/mol
* CC1(ON)[C]NSC1, activation energy 64.2 kcal/mol   ΔE 39.6 kcal/mol
* CC1(ON)CSC1=N, activation energy 68.7 kcal/mol   ΔE 4.0 kcal/mol
* C=S.CC(C#N)ON, activation energy 82.6 kcal/mol   ΔE 29.2 kcal/mol